Lowest calculated barriers found (gas phase, electronic energies; products apart; closed-shell steps only; from a machine-learned potential)

Start: CC[C@H](O)[C@@H](CSN)NC

| product | barrier (kcal/mol) | reaction energy (kcal/mol) |
|---|---|---|
| CC[C-](O)C(CSN)[NH2+]C | 71 ± 1 | +69 ± 1 |
| CCC(C=O)CSN.CN | 78 ± 1 | +11 ± 1 |
| CC/C=C(/CSN)NC.O | 78 ± 1 | +12 ± 1 |
| CC.CNC(C=O)CSN | 93 ± 1 | +16 ± 1 |
| CCC=O.CNCCSN | 94 ± 1 | +16 ± 1 |
| CCC(O)/C=N/C.CSN | 101 ± 1 | +15 ± 1 |

Start: [SiH3]P1CC1=C=S

| product | barrier (kcal/mol) | reaction energy (kcal/mol) |
|---|---|---|
| [SiH3]C12CP1C2=S | 28 ± 1 | -6 ± 1 |
| C=C1C(=S)P1[SiH3] | 31 ± 2 | +5 ± 1 |
| [SiH2]=PCC#CS | 36 ± 1 | +17 ± 1 |
| S=CC12CP1[SiH2]2 | 44 ± 1 | -15 ± 1 |
| [SiH2]=PCC=C=S | 49 ± 2 | +4 ± 1 |

Start: BC(C)C(=C)CN

| product | barrier (kcal/mol) | reaction energy (kcal/mol) |
|---|---|---|
| C=C(BCC)CN | 42 ± 1 | -10 ± 1 |
| B[C@H](C)[C@]1(C)CN1 | 77 ± 1 | +12 ± 1 |
| BC/C=C(\C)CN | 84 ± 1 | -3 ± 1 |

Start: CBNC(=N)/C(O)=C(/C)F

| product | barrier (kcal/mol) | reaction energy (kcal/mol) |
|---|---|---|
| C[BH-]1NC(/C(O)=C(/C)F)=[NH+]1 | 14 ± 1 | +4 ± 1 |
| CBNC(=N)C(=O)C(C)F | 63 ± 1 | -9 ± 1 |
| CBNC1=N[C@]1(O)[C@H](C)F | 76 ± 2 | +17 ± 1 |
| C/C(F)=C\O.CBN=C=N | 87 ± 1 | +27 ± 1 |